Partners for C#N: lowest calculated barriers found (electronic energies, gas phase; reactants and products apart; closed-shell steps only; machine-learned potential, ±0.5 kcal/mol)

formaldehyde oxide: C1=NCOO1, barrier -2 kcal/mol, ΔE -56 kcal/mol
nitrone: CN1CN=CO1, barrier 14 kcal/mol, ΔE -24 kcal/mol
diazomethane: C1=NN=NC1, barrier 17 kcal/mol, ΔE -14 kcal/mol
ozone: C1=NOOO1, barrier 19 kcal/mol, ΔE -19 kcal/mol
hydroxyborane: B/N=C\O, barrier 32 kcal/mol, ΔE 1 kcal/mol
phenol: N=CC1C=CC=CC1=O, barrier 33 kcal/mol, ΔE 10 kcal/mol
furan: C1=C[C@@H]2N=C[C@H]1O2, barrier 33 kcal/mol, ΔE 15 kcal/mol
pyrrole: C1=C[C@@H]2N=C[C@H]1N2, barrier 37 kcal/mol, ΔE 23 kcal/mol
imidazole: C1=N[C@@H]2C=N[C@H]1N2, barrier 38 kcal/mol, ΔE 23 kcal/mol
aniline: N=CC1C=CC=CC1=N, barrier 39 kcal/mol, ΔE 19 kcal/mol
phosphaethene: C=PC=N, barrier 39 kcal/mol, ΔE -11 kcal/mol
hydrogen chloride: N=CCl, barrier 45 kcal/mol, ΔE -5 kcal/mol
hydroxylamine: N=CNO, barrier 52 kcal/mol, ΔE -14 kcal/mol
hydrogen sulfide: N=CS, barrier 53 kcal/mol, ΔE -7 kcal/mol
ethanol: CCOC=N, barrier 54 kcal/mol, ΔE -15 kcal/mol
trimethylphosphine: C.CP(C)C#N, barrier 80 kcal/mol, ΔE -10 kcal/mol